[3+2] cycloaddition, calculated barrier and reaction energy (electronic energies, gas phase; relative to separate molecules)

(barrier, reaction energy; kcal/mol)
C=COC.[N-]=[N+]=CB(O)O>>CO[C@H]1C[C@@H](B(O)O)N=N1  26.3 ± 0.7  -23.4 ± 0.7
Oc1ccccc1.[N-]=[N+]=CN>>N[C@H]1N=N[C@@H]2C=CC(O)=C[C@H]12  20.6 ± 0.8  -9.4 ± 0.8
C=CN(C)C.[N-]=[N+]=CCO>>CN(C)[C@H]1CN=N[C@@H]1CO  20.1 ± 0.7  -33.9 ± 0.7
C=CC=C.[N-]=[N+]=CS>>C=C[C@H]1CN=N[C@@H]1S  16.7 ± 0.6  -32.8 ± 0.6
C=P(C)(C)C.[N-]=[N+]=C[SiH3]>>CP1(C)(C)CC([SiH3])N=N1  23.6 ± 0.7  -25.6 ± 0.8
C=P(C)(C)C.[N-]=[N+]=CCC(=O)O>>CP1(C)(C)CN=NC1CC(=O)O  13.5 ± 0.8  -13.4 ± 0.9
C=[O+][O-].COC(=O)C=[N+]=[N-]>>CO/C([O-])=C/[N+]1=NCOO1  18.8 ± 2.1  -10.4 ± 0.7
C=CC(=C)OC.[N-]=[N+]=CCCl>>C=C[C@]1(OC)CN=N[C@H]1CCl  22.4 ± 0.8  -28.2 ± 0.8
C#CC=[N+]=[N-].CN=[N+]=[N-]>>C#C/C=[N+]1/N=N[N-]N1C  34.5 ± 0.7  5.7 ± 0.7
C=COC.[N-]=[N+]=CCF>>CO[C@H]1C[C@@H](CF)N=N1  21.9 ± 0.6  -35.8 ± 0.6
C=[N+]=[N-].N#Cc1ccc(C=[N+]=[N-])cc1>>N#C[C@]12C=CC(C=[N+]=[N-])=C[C@H]1N=NC2  28.7 ± 1.0  0.8 ± 1.0
C=[N+]=[N-].Oc1ccccc1>>OC1=C[C@H]2N=NC[C@H]2C=C1  27.6 ± 0.7  -4.5 ± 0.7
O=COO.[N-]=[N+]=CF>>OO[C@H]1ON=N[C@@H]1F  9.5 ± 0.6  -10.6 ± 0.6
[N-]=[N+]=COC(F)(F)F.c1c[nH]cn1>>FC(F)(F)O[C@H]1N=N[C@H]2NC=N[C@H]21  20.5 ± 0.9  -26.9 ± 0.9
C=CN(C)C.[N-]=[N+]=CCO>>CN(C)[C@H]1C[C@@H](CO)N=N1  16.0 ± 0.7  -37.2 ± 0.7
C=CN(C)C.CS(=O)C=[N+]=[N-]>>CN(C)C1CC(S(C)=O)N=N1  18.3 ± 0.8  -36.5 ± 0.8
C=COC.[N-]=[N+]=CB(O)O>>CO[C@H]1C[C@H](B(O)O)N=N1  25.9 ± 0.7  -25.7 ± 0.7
C=COC.[N-]=[N+]=CC(=O)O>>CO[C@H]1C[C@H](C(=O)O)N=N1  21.8 ± 0.7  -28.5 ± 0.7
C=[N+]=[N-].Nc1ccccc1>>N[C@]12C=CC=C[C@H]1CN=N2  29.0 ± 0.7  -3.5 ± 0.7
Nc1ccccc1.[N-]=[N+]=CN>>N[C@H]1N=N[C@]2(N)C=CC=C[C@H]12  21.2 ± 0.8  -10.9 ± 0.8
C=[N+]=[N-].Oc1ccccc1>>O[C@]12C=CC=C[C@H]1N=NC2  29.3 ± 0.7  -2.0 ± 0.7
CC#CC=[N+]=[N-].c1ccncc1>>CC#C[C@H]1N=N[C@H]2C=CN=C[C@@H]12  26.9 ± 0.8  -1.2 ± 0.9
C=CC(=C)C.[N-]=[N+]=CC(F)F>>C=C[C@]1(C)CN=N[C@H]1C(F)F  19.3 ± 0.8  -31.9 ± 0.8
C#N.C=C(C)C=[N+]=[N-]>>C=C(C)C1N=CN=N1  20.6 ± 0.6  -21.6 ± 0.6
C=COC.CCC=[N+]=[N-]>>CC[C@H]1C[C@H](OC)N=N1  15.6 ± 0.6  -37.7 ± 0.6